[R]CS(=O)(=O)Cl with bromide (substitution at sulfur): computed barriers against R (gas phase, no zero-point energy; relative to the pair in contact; products in contact; closed-shell steps only; lowest routes found; from a machine-learned potential, ±0.09 eV)

R = 4-methylphenyl: Cc1ccc(CS(=O)(=O)Cl)cc1.[Br-] → O=S(=O)(Cl)Br.[CH2-]c1ccc(C)cc1

R,barrier / eV,reaction energy / eV
bromo,2.26,+2.02
trifluoromethyl,2.31,+1.93
mercapto,2.49,+2.04
4-methylphenyl,2.21,+1.82
acetoxy,2.37,+2.03
methylsulfonyl,2.47,+2.11
H,2.75,+2.44
isopropyl,2.74,+2.43